Computed reactions, easiest found (gas phase, no zero-point energy; relative to separate molecules; products apart, ions in contact; closed-shell steps only; from a machine-learned potential)

Reactions of CC/N=C1/CCN1C
1. CCN1[C]CCN1C; activation energy 2.84 ± 0.09 eV, energy change +1.60 ± 0.02 eV  ([1,2] shift of a group)

Reactions of C[C@H]1ON(C)[C@]12CN2
1. C/N=C1\CN1.CC=O; activation energy 1.82 ± 0.09 eV, energy change -0.89 ± 0.02 eV  (retro-[2+2] cycloaddition)

Reactions of N=C1C=C[SiH2]1.N[C@H]1C[C@H](O)O1
1. N=C/C=C\[SiH2]N[C@H]1C[C@H](O)O1; activation energy 1.26 ± 0.03 eV, energy change -1.65 ± 0.03 eV
2. N=C1C[C@H](O[C@H]2C[C@H](N)O2)[SiH2]1; activation energy 2.46 ± 0.03 eV, energy change -0.34 ± 0.03 eV  (addition)
3. N=C1C[C@@H](O[C@H]2C[C@H](N)O2)[SiH2]1; activation energy 2.66 ± 0.03 eV, energy change -0.32 ± 0.03 eV  (addition)

Reactions of CCCC(C)(F)C(N)=O
1. CCCC(C)(F)C(=N)O; activation energy 2.10 ± 0.03 eV, energy change +0.56 ± 0.03 eV  ([1,3] hydrogen shift)
2. C=C(CCC)C(N)=O.F; activation energy 2.45 ± 0.03 eV, energy change +0.80 ± 0.03 eV  (loss of hydrogen fluoride)
3. CC/C=C(\C)C(N)=O.F; activation energy 2.63 ± 0.03 eV, energy change +0.74 ± 0.03 eV  (loss of hydrogen fluoride)
4. CC/C=C(/C)C(=N)O.F; activation energy 2.94 ± 0.03 eV, energy change +1.28 ± 0.03 eV  (loss of hydrogen fluoride)
5. CCCC(C)F.N=C=O; activation energy 4.18 ± 0.03 eV, energy change +0.85 ± 0.03 eV  (loss of isocyanic acid)

Reactions of C1=NC=NCN1.CC(O)(C(=O)Cl)N1OS1
1. O=C(Cl)C(O)(CN1C=NCNC1)N1OS1; activation energy 3.43 ± 0.05 eV, energy change -0.37 ± 0.05 eV  (addition)

Reactions of C/C(F)=C(\Cl)C(C)O
1. C=C/C(Cl)=C(/C)F.O; activation energy 3.04 ± 0.02 eV, energy change +0.49 ± 0.02 eV  (loss of water)
2. C=C(F)/C(Cl)=C/C.O; activation energy 3.32 ± 0.02 eV, energy change +0.48 ± 0.02 eV  (loss of water)
3. C[C@H](F)[C@]1(Cl)O[C@H]1C; activation energy 3.48 ± 0.02 eV, energy change +0.36 ± 0.02 eV
4. C=C(F)/C(Cl)=C\C.O; activation energy 3.49 ± 0.02 eV, energy change +0.65 ± 0.02 eV  (loss of water)
5. C=C=C(Cl)C(C)O.F; activation energy 3.53 ± 0.02 eV, energy change +1.20 ± 0.02 eV  (loss of hydrogen fluoride)
6. C[C@H]1O[C@@]1(Cl)[C@H](C)F; activation energy 3.56 ± 0.02 eV, energy change +0.39 ± 0.02 eV
7. C/C(F)=C\Cl.CC=O; activation energy 3.67 ± 0.02 eV, energy change +0.69 ± 0.02 eV  (loss of acetaldehyde)

Reactions of C=C(Br)C(N)=O.CN1OC(=O)N1Cl
1. CN1OC(=O)N1C(Br)(CCl)C(N)=O; activation energy 1.85 ± 0.10 eV, energy change -1.91 ± 0.04 eV
2. C=C(Br)C(=N)OC1(O)ON(C)N1Cl; activation energy 2.19 ± 0.04 eV, energy change +0.68 ± 0.04 eV  (addition)

Reactions of C=CC(O)C(N)=S
1. C=CC(O)C(=N)S; activation energy 1.78 ± 0.02 eV, energy change +0.45 ± 0.02 eV  ([1,3] hydrogen shift)
2. C/C=C\O.N=C=S; activation energy 2.36 ± 0.02 eV, energy change +0.63 ± 0.02 eV
3. C=CC(=[OH+])C(N)[S-]; activation energy 2.48 ± 0.02 eV, energy change +2.45 ± 0.02 eV  ([1,2] hydrogen shift)
4. C=C/C(O)=C(/N)S; activation energy 2.56 ± 0.02 eV, energy change +0.42 ± 0.02 eV  ([1,3] hydrogen shift)
5. N=C1SCCC1O; activation energy 3.17 ± 0.02 eV, energy change -0.50 ± 0.02 eV
6. C#C.N/C(S)=C\O; activation energy 3.21 ± 0.02 eV, energy change +2.32 ± 0.02 eV  (loss of acetylene)
7. C=C.NC(=S)C=O; activation energy 3.71 ± 0.02 eV, energy change +0.68 ± 0.02 eV  (loss of ethylene)
8. C=CCO.N=C=S; activation energy 3.88 ± 0.02 eV, energy change +0.87 ± 0.02 eV
9. C=C[CH-][OH2+].N=C=S; activation energy 3.98 ± 0.02 eV, energy change +4.10 ± 0.02 eV

Reactions of CC(C)(CS)N1CCC1
1. C.CC1(N2CCC2)CS1; activation energy 2.78 ± 0.03 eV, energy change +0.54 ± 0.03 eV  (loss of methane)
2. CC/C=N/C(C)(C)CS; activation energy 3.11 ± 0.09 eV, energy change -0.68 ± 0.03 eV
3. C=S.CC(C)N1CCC1; activation energy 3.38 ± 0.03 eV, energy change +1.19 ± 0.03 eV

Reactions of COCC(C)(C)COC(C)=O
1. C=C=O.COCC(C)(C)CO; activation energy 3.36 ± 0.02 eV, energy change +1.81 ± 0.02 eV  (loss of ketene)
2. C.C=C(COC)COC(C)=O; activation energy 4.18 ± 0.09 eV, energy change +1.05 ± 0.02 eV  (loss of methane)

Reactions of ClCC1OCSCO1
1. OCSCO/C=C/Cl; activation energy 2.95 ± 0.03 eV, energy change +0.77 ± 0.02 eV
2. ClC1COCSCO1; activation energy 3.26 ± 0.02 eV, energy change +0.33 ± 0.02 eV
3. C=C1OCSCO1.Cl; activation energy 3.32 ± 0.02 eV, energy change +0.85 ± 0.02 eV  (loss of hydrogen chloride)

Reactions of CC#CCC([O-])O
1. C=C=CC.O=C[O-]; activation energy 0.80 ± 0.01 eV, energy change -1.02 ± 0.01 eV
2. C=C=[C-]C.O=CO; activation energy 0.89 ± 0.01 eV, energy change +0.68 ± 0.02 eV  (dissociation)
3. C/[C-]=C(\O)CC=O; activation energy 1.30 ± 0.01 eV, energy change +0.53 ± 0.02 eV  ([1,3] shift of a group)